Loss of methane, calculated (gas phase, no zero-point energy; products apart; closed-shell steps only)

(barrier, reaction energy; kJ/mol)
- CC(=C=C(O)Cl)[SiH](C)C → C.C[SiH](C)C#CC(=O)Cl: 312 ± 3, -9 ± 3
- CC(C)/C=C(/C#N)C=O → C.C/C=C/C(=C=O)C#N: 338 ± 9, 78 ± 3
- CCC(C)(CCP)NC → C.CC/C(CCP)=N/C: 344 ± 9, 53 ± 3
- BC[C@@H]1CC(F)=C[C@@H]1C → BCC1C=CC(F)=C1.C: 348 ± 3, 94 ± 3
- C=C(CSC(C)(C)S)OC → C.C=C(CSC(C)=S)OC: 350 ± 9, 52 ± 3
- CC1CC=C(N)N1 → C.NC1=CCC=N1: 356 ± 9, 50 ± 2
- C=C1C(=S)[C@@H](Cl)C[C@]1(C)O → C.C=C1C(=O)CC(Cl)C1=S: 370 ± 3, 36 ± 3
- CC(C)[SiH](C)C(C)C → C.C=C[SiH](C)C(C)C: 376 ± 9, 84 ± 2
- CO[Si](C)(C)CC(C)P → C.CO/[Si](C)=C\C(C)P: 390 ± 3, 217 ± 3
- CC[C@@H]1CC[Si@@]1(C)CC → C.C/C=[Si]1/CCC1CC: 390 ± 3, 214 ± 3
- C/N=C/N=C(\C)NC → C.CN=C=N/C=N/C: 394 ± 2, 102 ± 2
- BC(=C=C(C)O)C(O)OC → BC(=C=C=O)C(O)OC.C: 400 ± 3, 78 ± 3
- CC(C)[SiH](C)C(C)C → C.CC(C)=[SiH]C(C)C: 406 ± 2, 203 ± 2